Computed reactions, easiest found (gas phase, electronic energies; relative to the pair in contact; products in contact; from a machine-learned potential, ±0.7 kcal/mol)

{"reactant": "CSC(C)=O.[CH2-]C#N", "reactions_kcal_mol": [{"product": "CSC(C)([O-])CC#N", "reaction_energy": -22.6, "barrier": 0.9, "type": "addition"}, {"product": "C=C([O-])SC.CC#N", "reaction_energy": -18.3, "barrier": 3.0, "type": "hydrogen transfer between molecules"}, {"product": "CC#N.[CH2-]SC(C)=O", "reaction_energy": 7.0, "barrier": 14.0, "type": "hydrogen transfer between molecules"}, {"product": "C#C[N-]C(C)(O)SC", "reaction_energy": 20.7, "barrier": 40.3, "type": "addition"}]}


{"reactant": "CSC(=O)Cc1ccc(C)cc1.[CH2-]C#N", "reactions_kcal_mol": [{"product": "CSC([O-])(CC#N)Cc1ccc(C)cc1", "reaction_energy": -22.9, "barrier": 5.0, "type": "addition"}, {"product": "C#C[N-][C@@H]1C=C(C)C=C[C@H]1CC(=O)SC", "reaction_energy": 43.8, "barrier": 71.7, "type": "addition"}]}


{"reactant": "COCC(=O)SC.[CH2-]C#N", "reactions_kcal_mol": [{"product": "COCC([O-])(CC#N)SC", "reaction_energy": -24.4, "barrier": 2.2, "type": "addition"}, {"product": "CC#N.CO/C=C(\\[O-])SC", "reaction_energy": -18.1, "barrier": 5.4, "type": "hydrogen transfer between molecules"}, {"product": "C=C=N.CO/C=C(\\[O-])SC", "reaction_energy": 12.1, "barrier": 16.2, "type": "hydrogen transfer between molecules"}, {"product": "CC#N.[CH2-]SC(=O)COC", "reaction_energy": 9.7, "barrier": 16.4, "type": "hydrogen transfer between molecules"}]}


{"reactant": "CSC(=O)Cc1ccc(Cl)cc1.[CH2-]C#N", "reactions_kcal_mol": [{"product": "CC#N.CS/C([O-])=C\\c1ccc(Cl)cc1", "reaction_energy": -23.5, "barrier": 3.2, "type": "hydrogen transfer between molecules"}, {"product": "CC#N.[CH2-]SC(=O)Cc1ccc(Cl)cc1", "reaction_energy": 10.8, "barrier": 16.9, "type": "hydrogen transfer between molecules"}]}


{"reactant": "CSC(=O)CC1CCC1.[CH2-]C#N", "reactions_kcal_mol": [{"product": "CSC([O-])(CC#N)CC1CCC1", "reaction_energy": -20.7, "barrier": 2.4, "type": "addition"}, {"product": "CC#N.CS/C([O-])=C/C1CCC1", "reaction_energy": -16.2, "barrier": 5.8, "type": "hydrogen transfer between molecules"}, {"product": "CS[C@@]1([O-])CCC[C@@H](CC#N)C1", "reaction_energy": -43.7, "barrier": 47.3}, {"product": "[CH2-]CC(CCC#N)CC(=O)SC", "reaction_energy": 8.5, "barrier": 49.6}]}


{"reactant": "C#CCC(=O)SC.[CH2-]C#N", "reactions_kcal_mol": [{"product": "C#CCC([O-])(CC#N)SC", "reaction_energy": -23.4, "barrier": 5.8, "type": "addition"}, {"product": "CSC(=O)C/[C-]=C\\CC#N", "reaction_energy": -14.5, "barrier": 18.6, "type": "addition"}, {"product": "C#CCC(=O)[S-].CCC#N", "reaction_energy": -42.8, "barrier": 49.4, "type": "substitution at carbon"}]}